Calculated reactions (gas phase, no zero-point energy; relative to separate molecules; closed-shell steps only; machine-learned potential)

reaction, barrier (kcal/mol)
CN1C=CSC1.O=C1CC(S)O1>>CN1CSC[C@@H]1S[C@H]1CC(=O)O1,19.3 ± 0.8
CN1C=CSC1.O=C1CC(S)O1>>CN1CSC[C@@H]1OC1=C[C@H](S)O1,34.1 ± 0.8
O=[N+]([O-])Cc1ccccc1>>C=C1C=CC=CC1ON=O,55.5 ± 0.7
O=[N+]([O-])Cc1ccccc1>>O=NOCc1ccccc1,61.3 ± 0.7
O=[N+]([O-])Cc1ccccc1>>[O-]/[N+](O)=C\c1ccccc1,63.6 ± 0.7
O=[N+]([O-])Cc1ccccc1>>[O-]/[N+](O)=C/c1ccccc1,67.6 ± 0.7
O=[N+]([O-])Cc1ccccc1>>C=[N+]([O-])Oc1ccccc1,90.7 ± 1.0
CS(=O)(=O)/C=C\C#N.NO>>CS(=O)(O)=CC(C#N)ON,27.7 ± 0.7
CS(=O)(=O)/C=C\C#N.NO>>CS(=O)(=O)C(C=C=N)NO,36.9 ± 0.8
CS(=O)(=O)/C=C\C#N.NO>>CS(=O)(=O)/C=C\C(=N)NO,41.5 ± 0.7
CS(=O)(=O)/C=C\C#N.NO>>CS(=O)(O)(/C=C\C#N)NO,51.1 ± 0.7
CS(=O)(=O)/C=C\C#N.NO>>CS(=O)(=O)/C=C\C(=N)ON,51.3 ± 0.7
CC1(C)NC2N=C1ON2>>CC1(C)NC2NN2C1=O,8.9 ± 2.2
CC1(C)NC2N=C1ON2>>CC(C)(C#N)N/C=[NH+]\[O-],15.3 ± 0.7
CC1(C)NC2N=C1ON2>>CC1(C)NC2[N-]OC1=[NH+]2,43.3 ± 2.1
CO.N#C/C=C\B(O)O>>COC(CC#N)B(O)O,53.9 ± 0.6
N#C/C=C/c1ccco1.c1ccoc1>>N#C[C@@H]1C=C2OC=C[C@@H]2[C@@H]2OC=C[C@@H]21,33.8 ± 1.0
N#C/C=C/c1ccco1.c1ccoc1>>C1=C[C@@H](c2ccco2)[C@H]2OC=C[C@H]2N=1,44.8 ± 1.0
N#C/C=C\c1ccco1.O=CO>>N=C(/C=C\c1ccco1)OC=O,26.6 ± 0.8
N#C/C=C\c1ccco1.O=CO>>N#CCC(OC=O)c1ccco1,38.2 ± 0.8
N#C/C=C\c1ccco1.O=CO>>N#C[C@@H]1C=C2OC=C[C@H]2O[C@H]1O,42.9 ± 0.8
N#C/C=C\c1ccco1.O=CO>>N#CC=C=C1OC=CC1C(O)O,59.1 ± 0.8
N#C/C=C\c1ccco1.O=CO>>N=C=CC(C(=O)O)c1ccco1,77.4 ± 0.8
C=C=C(C)C(F)CNC>>C=C1[C-](C)C(F)C[NH+]1C,26.2 ± 0.6
C=C=C(C)C(F)CNC>>C=C=C(C)/C=C/NC.F,58.7 ± 0.6
C=C=C(C)C(F)CNC>>C#C/C(C)=C\CNC.F,67.3 ± 0.7
C=CC#N.NN>>N#CCCNN,37.1 ± 0.4
C=CC#N.NN>>N=C=CCNN,40.5 ± 0.5
C=CC#N.NN>>C=CC(=N)NN,52.2 ± 0.4
C=C1NN1CSC>>C=C1[N-][NH+]1CSC,46.8 ± 0.5
CC(=C=NCBr)CC(C)O>>C=N/C(Br)=C(/C)CC(C)O,47.5 ± 0.7
CC(=C=NCBr)CC(C)O>>C=C(C)/C=N/CBr.CC=O,48.0 ± 0.7
CC(=C=NCBr)CC(C)O>>C=C(C)/C=N\CBr.CC=O,51.1 ± 0.7
CC(=C=NCBr)CC(C)O>>C[C@@H]1C[C@H](C)/C(=N/CBr)O1,55.3 ± 0.7
C=C=C=C([SiH2]C)/C(P)=C/C>>C=C=C1C([SiH2]C)=C(P)C1C,33.4 ± 0.7
C=C=C=C([SiH2]C)/C(P)=C/C>>C[SiH2]C1=C(P)C(C)CC#C1,47.8 ± 0.7
C=C=C=C([SiH2]C)/C(P)=C/C>>C=C=C=C([SiH2]C)C(=P)CC,64.2 ± 2.1